[1,4] shift of a group: 6 computed examples (gas phase, electronic energies; closed-shell steps only)

barrier, reaction energy in kJ/mol
- CC(CC(C)(C)C)C(=O)N=[N+]=[N-] → CC(CC(C)(C)C)/N=N\N=C=O: 315 ± 4, 67 ± 4
- FOC1=CCSC1=S → [O-]C1=CC[S+]=C1SF: 83 ± 9, -189 ± 2
- COC(=O)CC(C)C=[N+]=[N-] → C/N=N\C=C\CC(=O)OC: 297 ± 9, 66 ± 3
- CC=C=C=NC(F)=C=O → C/C=C(\F)C#[N+]C#C[O-]: 300 ± 3, -24 ± 3
- CC(C)C(=O)N=[N+]=[N-] → CC(C)/N=N\N=C=O: 319 ± 2, 66 ± 2
- COC(=O)CC(C)N=[N+]=[N-] → C/C=N/N=N\CC(=O)OC: 295 ± 3, 80 ± 3